Hydrogen transfer between molecules, calculated (gas phase, electronic energies; relative to separate molecules; products in contact; closed-shell steps only; machine-learned potential)

reaction energy in kcal/mol
CSc1cc(C)no1.Cc1[pH]ncc1Cl → C/[S+]=C1/CC(C)=NO1.Cc1p[n-]cc1Cl: 23.2 ± 1.1
COC1=CNS1.OPCCS → COC1=[S+]NC1.O[P-]CCS: 26.9 ± 2.1
CS(=O)(=O)/C=C\O.[CH2-][S+](C)C → CS(=O)([O-])=C=CO.C[S+](C)C: 5.3 ± 0.8
FC1=C(N2OO2)C=CO1.O=C1CSC1=S → FC1OC=CC1=[N+]1OO1.[O-]C1=CSC1=S: 43.3 ± 2.3